[R]CC(=O)F with cyclopentadiene (addition): calculated barriers for 5 substituents R (electronic energies, gas phase; relative to separate molecules; lowest routes found; ±0.03 eV)

R = trifluoromethyl: C1=CCC=C1.O=C(F)CC(F)(F)F → F/C(=C/C(F)(F)F)OC1C=CCC1

barrier, eV
C1=CCC=C1.O=C(F)CC(F)(F)F → F/C(=C/C(F)(F)F)OC1C=CCC1: 1.65
C1=CCC=C1.O=C(F)CBr → F/C(=C/Br)OC1C=CCC1: 1.67
C1=CCC=C1.O=C(F)CCF → FC/C=C(/F)OC1C=CCC1: 1.74
C1=CCC=C1.CC(=O)F → C=C(F)OC1C=CCC1: 1.86
C1=CCC=C1.O=C(F)CCCO → OCC/C=C(/F)OC1C=CCC1: 1.89